Calculated barriers (gas phase, electronic energies; relative to separate molecules; closed-shell steps only; machine-learned potential)

reaction, barrier (kJ/mol)
C=C(OC)C(P)(CC)CCl>>C=C.CO/C(C)=C(/P)CCl  246 ± 3
C=C(OC)C(P)(CC)CCl>>CC[C@@]1(CCl)P[C@@]1(C)OC  252 ± 9
C=C(OC)C(P)(CC)CCl>>C#CC(P)(CC)CCl.CO  346 ± 3
C=C(OC)C(P)(CC)CCl>>C=C(OC)C(=P)CC.CCl  381 ± 3
FC12CN1CO2.N=NC(=O)CO>>[O-]/C(CO)=N\[NH+]1CN2COC21F  182 ± 4
FC12CN1CO2.N=NC(=O)CO>>[O-]/C(CO)=N\[NH2+][C@@H]1N2CO[C@@]12F  198 ± 4
C=C1C(/N=C\S)=CC1CC>>C=C1/C(=N/C=S)CC1CC  84 ± 3
C=C1C(/N=C\S)=CC1CC>>C=C=C(/C=C/CC)/N=C\S  171 ± 3
C=C1C(/N=C\S)=CC1CC>>C=CC(C=C=NC=S)CC  179 ± 3
C=C1C(/N=C\S)=CC1CC>>C=C=C(/C=C\CC)/N=C\S  193 ± 3
C=C1C(/N=C\S)=CC1CC>>CC[C@@H]1[C@H]2C3=N[C@@H](S)C[C@]312  282 ± 9
C=C1C(/N=C\S)=CC1CC>>CC[C@@H]1[C@@H]2C3=N[C@H](S)C[C@@]312  282 ± 3